Computed reactions, easiest found (electronic energies, gas phase; products apart; from a machine-learned potential, ±0.5 kcal/mol)

{
 "reactant": "CP(C)C(C)(N)O",
 "reactions_kcal_mol": [
  {
   "product": "CC(=O)P(C)C.N",
   "reaction_energy": 6.5,
   "barrier": 39.5,
   "type": "loss of ammonia"
  },
  {
   "product": "CC(=N)P(C)C.O",
   "reaction_energy": 10.7,
   "barrier": 50.0,
   "type": "loss of water"
  },
  {
   "product": "C=C(N)P(C)C.O",
   "reaction_energy": 13.9,
   "barrier": 54.6,
   "type": "loss of water"
  },
  {
   "product": "C.CP(C)C(N)=O",
   "reaction_energy": -4.8,
   "barrier": 75.4,
   "type": "loss of methane"
  }
 ]
}